Calculated reaction path (gas phase, no zero-point energy; ±2 kJ/mol)

O=C/C=C\C(O)Br → Br.O=C/C=C\C=O (loss of hydrogen bromide)

Start (Å)
C 0.5 -1.0 -0.2
O 0.8 -2.1 0.5
C 0.5 0.1 0.7
C -0.4 1.2 0.7
C -1.4 1.4 -0.4
O -2.1 2.4 -0.4
Br 2.0 -0.6 -1.5
H -0.3 -1.1 -0.9
H 0.9 -2.9 -0.1
H 1.2 0.0 1.6
H -0.3 1.9 1.5
H -1.4 0.7 -1.2

Saddle point (Å), 116 kJ/mol above the start
C 0.3 -1.0 0.1
O 1.0 -2.1 0.4
C 0.2 -0.0 1.1
C -0.4 1.2 0.9
C -1.0 1.5 -0.4
O -1.7 2.5 -0.5
Br 1.5 -1.2 -2.4
H -0.3 -1.0 -0.8
H 1.2 -2.5 -0.5
H 0.6 -0.2 2.1
H -0.5 1.9 1.6
H -0.8 0.9 -1.3

Product (Å), 25 kJ/mol from the start
C 0.6 -0.8 0.1
O 1.3 -1.8 0.3
C 0.1 0.0 1.2
C -0.7 1.1 1.1
C -1.2 1.7 -0.1
O -1.9 2.7 -0.1
Br 1.5 -2.6 -2.9
H 0.2 -0.5 -0.9
H 1.6 -2.5 -1.5
H 0.5 -0.3 2.2
H -0.9 1.7 2.0
H -1.0 1.2 -1.1

Changing bonds at start, saddle and product (Å; atoms numbered as listed): C1–Br7 1.99, 2.79, 3.62; O2–H9 0.96, 1.01, 1.91; Br7–H9 2.91, 2.22, 1.43


CCC(N)(N)CSC → CCC(=N)CSC.N (loss of ammonia)

Start (Å)
C 0.2 -0.7 2.6
C -0.3 0.4 1.7
C 0.2 0.4 0.3
N -0.2 1.6 -0.5
N 1.7 0.5 0.3
C -0.3 -0.8 -0.5
S 0.4 -1.1 -2.1
C -0.6 -0.1 -3.2
H 1.3 -0.6 2.8
H -0.3 -0.7 3.6
H -0.0 -1.7 2.2
H -0.1 1.3 2.1
H -1.4 0.3 1.6
H -1.2 1.7 -0.4
H 0.2 2.4 -0.0
H 2.1 -0.3 0.8
H 2.0 0.5 -0.6
H -0.0 -1.7 0.1
H -1.4 -0.8 -0.6
H -1.7 -0.3 -3.0
H -0.3 -0.3 -4.2
H -0.4 1.0 -2.9

Saddle point (Å), 230 kJ/mol above the start
C 0.1 -0.9 2.5
C -0.4 0.3 1.7
C -0.0 0.4 0.2
N -0.4 1.6 -0.4
N 1.5 0.7 0.2
C -0.3 -0.9 -0.5
S 0.5 -1.1 -2.1
C -0.5 0.0 -3.2
H 1.2 -0.9 2.5
H -0.2 -0.8 3.6
H -0.3 -1.8 2.2
H -0.2 1.2 2.2
H -1.5 0.3 1.7
H -1.2 2.0 0.0
H 1.1 1.7 -0.1
H 2.0 0.5 1.0
H 1.9 0.2 -0.6
H 0.0 -1.8 0.0
H -1.4 -1.0 -0.6
H -1.5 -0.4 -3.3
H -0.0 0.0 -4.1
H -0.5 1.0 -2.7

Product (Å), 35 kJ/mol from the start
C -0.4 -0.4 2.5
C -1.2 0.4 1.5
C -0.5 0.4 0.1
N -0.2 1.5 -0.5
N 2.7 0.2 0.4
C -0.3 -0.9 -0.5
S 0.5 -0.9 -2.1
C -0.8 -0.1 -3.1
H 0.6 -0.1 2.6
H -0.9 -0.3 3.5
H -0.4 -1.5 2.3
H -1.3 1.4 1.8
H -2.2 -0.0 1.4
H -0.4 2.3 0.1
H 2.8 1.2 0.8
H 3.6 -0.1 0.3
H 2.3 0.4 -0.5
H 0.4 -1.5 0.1
H -1.3 -1.4 -0.5
H -1.8 -0.7 -3.0
H -0.5 -0.2 -4.2
H -0.9 0.9 -2.8

Changing bonds at start, saddle and product (Å; atoms numbered as listed): C3–N5 1.45, 1.54, 3.24; N4–H15 1.01, 1.54, 3.28; N5–H15 2.44, 1.15, 1.01


O=C(/C=C\C(O)Oc1ccccc1)CF → O=C1C=CC=C[C@@H]1[C@@H](/C=C\O)C(=O)CF ([3,3] sigmatropic shift)

Start (Å)
C -0.4 -1.3 2.1
O 0.8 -1.9 1.9
C -0.4 0.2 2.4
C 0.3 1.1 1.8
C 1.3 1.0 0.7
O 1.9 -0.0 0.4
O -1.4 -1.5 1.1
C -1.1 -1.1 -0.2
C -1.6 0.1 -0.6
C -1.3 0.6 -1.9
C -0.5 -0.1 -2.7
C 0.0 -1.3 -2.3
C -0.3 -1.8 -1.0
C 1.5 2.2 -0.2
F 0.6 3.2 -0.0
H -0.9 -1.8 3.0
H 1.3 -1.4 1.4
H -1.0 0.5 3.2
H 0.1 2.2 2.1
H -2.3 0.7 0.0
H -1.8 1.5 -2.2
H -0.3 0.2 -3.7
H 0.7 -1.9 -2.9
H 0.1 -2.7 -0.6
H 1.4 1.8 -1.3
H 2.5 2.5 -0.1

Saddle point (Å), 119 kJ/mol above the start
C 0.0 -1.2 2.6
O 1.0 -1.9 2.1
C -0.3 0.1 2.4
C -0.0 0.9 1.2
C 1.2 0.8 0.4
O 2.0 -0.1 0.5
O -1.7 -1.7 0.9
C -1.3 -1.1 -0.1
C -1.5 0.3 -0.3
C -1.2 0.9 -1.5
C -0.5 0.2 -2.5
C -0.1 -1.2 -2.2
C -0.4 -1.8 -1.1
C 1.6 1.9 -0.5
F 0.7 3.0 -0.4
H -0.5 -1.7 3.4
H 1.5 -1.3 1.4
H -1.1 0.5 3.0
H -0.4 1.9 1.2
H -2.2 0.8 0.4
H -1.5 1.9 -1.7
H -0.3 0.6 -3.4
H 0.4 -1.7 -3.0
H -0.2 -2.8 -0.9
H 1.6 1.5 -1.5
H 2.6 2.3 -0.3

Product (Å), 55 kJ/mol from the start
C 0.2 -0.8 2.8
O 1.0 -1.7 2.2
C -0.4 0.3 2.3
C -0.3 0.8 0.9
C 1.1 0.8 0.3
O 1.8 -0.2 0.2
O -1.8 -2.0 0.8
C -1.2 -1.4 -0.1
C -1.3 0.2 -0.1
C -1.1 0.8 -1.5
C -0.6 0.0 -2.5
C -0.2 -1.3 -2.3
C -0.5 -2.0 -1.2
C 1.6 2.1 -0.3
F 0.7 3.1 -0.3
H -0.0 -1.1 3.8
H 1.3 -1.4 1.4
H -1.0 0.8 3.0
H -0.6 1.9 0.9
H -2.3 0.4 0.3
H -1.4 1.8 -1.6
H -0.4 0.5 -3.4
H 0.3 -1.9 -3.1
H -0.2 -3.1 -1.0
H 2.0 1.9 -1.3
H 2.5 2.4 0.3

Changing bonds at start, saddle and product (Å; atoms numbered as listed): C1–O7 1.44, 2.49, 3.07; C4–C9 3.25, 2.19, 1.58